[1,3] shift of a group, calculated (gas phase, electronic energies; closed-shell steps only; from a machine-learned potential)

(barrier; kJ/mol)
CO/C=C/OOCl | COC(C=O)OCl | 13 ± 2
CN=C=C(Cl)C(=O)S | C/N=C(\S)C(Cl)=C=O | 68 ± 2
C=NC(=O)POC | COPCN=C=O | 79 ± 2
CONC#CC(N)Cl | CONC(Cl)=C=CN | 86 ± 2
CN1CC(S)=C=N1 | CN1CC1(S)C#N | 92 ± 9
BOC(SC)/C(C)=C(\O)CC | CCC(=[OH+])/C(C)=C/O[BH2-]SC | 94 ± 3
CNC1=COCN1OC | CNC1=NCOC1OC | 101 ± 9
CC1(N)CC2=C(C1)ONC2 | C[C@]1(N)CC(=O)[C@]2(CN2)C1 | 120 ± 9
COC[S+]1CC1C(F)(F)F | C[O+]1CSCC1C(F)(F)F | 168 ± 3
CSCN=C=O | C=NC(=O)SC | 194 ± 2
CC1(C#CF)OCCO1 | CC1=C=C(F)OCCO1 | 196 ± 3
C/C=C(\C)SSN | CC(=S)C(C)SN | 204 ± 9
CO/C(NN)=C(\C)F | CC(C)(F)C(=O)NN | 219 ± 9
CC(=O)C#CCBr | C=C=C(Br)C(C)=O | 222 ± 9
O=CC#COCCP | C#CC(=O)OCCP | 264 ± 2
CCNC(C)=C=CSC | CCN/C(C)=C(\C)C=S | 269 ± 3
C[O+](COc1ccccc1)[B-](F)(F)F | C[O+](CC1C=CC=CC1=O)[B-](F)(F)F | 319 ± 4
C=C1OCC=C(C)S1 | C=C1OCC1C(C)=S | 323 ± 3
C=C1NC=C(NS)C1F | C=C1[C@H](F)[C@@]1(C=N)NS | 323 ± 9
C#CCN=C=O | C#CC(=O)N=C | 335 ± 2
O=C=NCCl | N#COCCl | 381 ± 2
O=C=NCCCl | N#COCCCl | 382 ± 2
CCN=C=O | C=NC(C)=O | 406 ± 2